Isomers by computed energy, kcal/mol (electronic energies, gas phase; best shapes found; ±0.6 kcal/mol)

| isomer | energy |
|---|---|
| C=C(C)CC(=C=O)CC | 0.0 |
| CC[C@@]12C[C@]1(C)CC2=O | 0.1 |
| CC[C@]12C[C@](C)(C1)C2=O | 12.4 |
| C=C(C)COC#CCC | 38.5 |

| isomer | energy |
|---|---|
| C/C=C(\Cl)CC(=O)F | 0.0 |
| CC(=C=O)C(C)(F)Cl | 15.0 |
| C[C@@H]1C(=O)C[C@@]1(F)Cl | 15.7 |
| CC1=C(O)CC1(F)Cl | 24.0 |
| C[C@@H]1C(O)=C[C@@]1(F)Cl | 26.4 |
| C=C(O)/C(C)=C(/F)Cl | 27.9 |

| isomer | energy |
|---|---|
| CCO/C(C#N)=C(/C)Cl | 0.0 |
| C=C(Cl)C(=C=N)OCC | 30.1 |
| C=C(Cl)C1(OCC)C=N1 | 40.0 |

| isomer | energy |
|---|---|
| C[C@H]1OSC[Si@]1(O)CO | 0.0 |
| C[C@@H](O)[Si@](O)(C=S)CO | 2.7 |
| C[C@@H](O)[Si@@]1(O)CO[C@@H]1S | 10.6 |
| C[C@H]1O[C@@H](S)[Si@]1(O)CO | 10.9 |
| C[C@@H](O)[Si@](O)(C=[SH+])C[O-] | 47.4 |